Calculated barriers (electronic energies, gas phase; relative to separate molecules; closed-shell steps only)

product, barrier (eV)

CC(CCF)CCCl
C=CC(C)CCF.Cl	2.64 ± 0.02
C=CC(C)CCCl.F	2.78 ± 0.03
C=C(C)CCCl.CF	4.12 ± 0.03

* * *

CCCCSOC(=C=O)ON
CCCC[S-].NOC(=O)C#[O+]	0.57 ± 0.03
CC[C@H]1CSO[C@]1(C=O)ON	2.06 ± 0.03

* * *

O[C@]1([C@H](F)[SiH3])[C@@H]2ON21
O=C/N=C(/O)C(F)[SiH3]	0.51 ± 0.09
O=N/C=C(/O)C(F)[SiH3]	1.64 ± 0.09

* * *

NC(O)C/C=C(\CO)CC=O
N.O=CC/C=C(\CO)CC=O	1.64 ± 0.03
N[C@H](O)C/C=C1\CO[C@@H](O)C1	1.77 ± 0.03
N=CC/C=C(\CO)CC=O.O	2.61 ± 0.03
NC(O)C/C=C(/C=C/O)CO	2.92 ± 0.03
C=CO.NC(O)CC#CCO	3.13 ± 0.03

* * *

C#CC[C@]1(C)C=C(C)[C@@H](C)C1
C#CC.CC1=CC(C)=C(C)C1	2.89 ± 0.09
C[C@H]1C[C@]2(C)C=C=C[C@@]1(C)C2	3.04 ± 0.02

* * *

CC(CF)C(N)=O
CC(CF)C(=N)O	2.02 ± 0.02
C/C(CF)=C(/N)O	2.85 ± 0.02
C/C(CF)=C(\N)O	3.00 ± 0.02
CC(=C=O)CF.N	3.42 ± 0.02
C[C@H]1[C@@H](F)[C@]1(N)O	3.60 ± 0.02
N[C@]1(O)C[C@H]1CF	3.66 ± 0.02
CCCF.N=C=O	3.76 ± 0.02

* * *

C=CSC(=C)S.ON1CCC1=S
C=CSC(=S)CC1(S)CCN1O	0.77 ± 0.04
C=CSC(=S)CSC1CCN1O	1.07 ± 0.04
C=CSC(=C)SSC1CCN1O	2.37 ± 0.09

* * *

CC=C=NC(F)S
CCC#N.FC=S	0.99 ± 0.02
CC=C=N.FC=S	1.63 ± 0.02
CC=C=NC=S.F	2.02 ± 0.02
CC#C/N=C/F.S	2.42 ± 0.02
CC#C/N=C\S.F	2.80 ± 0.03